Isomers, calculated energies in kcal/mol (gas phase, electronic energies; best shapes found; machine-learned potential, ±0.5 kcal/mol)

COC(Cl)NC(=O)C#N  0.0
COC(Cl)/N=C(/O)C#N  12.6
CO/C=[NH+]/C([O-])(Cl)C#N  29.6

---

OB1O[C@@]2(O)CC[C@@H]12  0.0
OB1O[C@@H]2CC[C@]12O  11.2
O=BC1(O)CCCO1  12.1
O=B[C@@H]1CC[C@@H](O)O1  12.5
O[B-]12C3CCC1(O)[O+]32  34.2

---

CC#C/N=C/PN  0.0
CC#CN/C=P/N  2.9
C=C=C=NCPN  9.5

---

NC(=O)CC=O  0.0
NCC(=O)C=O  24.3
N=CC(O)C=O  28.6
NC1OC=CO1  32.0
N=CO/C=C\O  33.2
N[C@@H]1O[C@@H]1C=O  40.9
O[C@H]1N[C@@H]2O[C@@H]21  59.9
[NH2+]=CO/C=C/[O-]  69.5